Easiest reactions found, calculated (gas phase, electronic energies; reactants and products apart; closed-shell steps only; ±3 kJ/mol)

# CO[C@@H]1OP(N)[C@@H]1C
1. C/C=C\OC.NP=O; ΔE = 25 kJ/mol, barrier 122 kJ/mol  (retro-[2+2] cycloaddition)
2. CO[C@H](O)[C@@H](C)P=N; ΔE = 80 kJ/mol, barrier 207 kJ/mol
3. COP(N)C(C)C=O; ΔE = -36 kJ/mol, barrier 208 kJ/mol
4. C/C=P/N.COC=O; ΔE = 84 kJ/mol, barrier 218 kJ/mol  (retro-[2+2] cycloaddition)
5. COC(=O)C(C)PN; ΔE = -24 kJ/mol, barrier 308 kJ/mol
# C=CCC(C)(/C=N/N)CCC
1. C=C(/C=N/N)CCC.C=CC; ΔE = 76 kJ/mol, barrier 237 kJ/mol  (loss of propene)
2. C=CCC(C)(C#N)CCC.N; ΔE = -90 kJ/mol, barrier 255 kJ/mol  (loss of ammonia)
3. C=CCC(C)(CCC)CN=N; ΔE = 23 kJ/mol, barrier 294 kJ/mol  ([1,3] hydrogen shift)
# CC(C)(OC=O)C(N)O
1. CC(C)(C=O)OC=O.N; ΔE = 53 kJ/mol, barrier 165 kJ/mol  (loss of ammonia)
2. CC1(C)O[C@@H](O)O[C@H]1N; ΔE = 12 kJ/mol, barrier 192 kJ/mol
3. CC1(C)O[C@@H](O)N[C@H]1O; ΔE = 12 kJ/mol, barrier 193 kJ/mol
4. C=C(C)C(N)O.O=CO; ΔE = 79 kJ/mol, barrier 205 kJ/mol  (loss of formic acid)
5. CC1(C)O[C@@H](O)O[C@@H]1N; ΔE = 11 kJ/mol, barrier 208 kJ/mol
6. CC(C)=C(N)O.O=CO; ΔE = 61 kJ/mol, barrier 223 kJ/mol  (loss of formic acid)
7. CC(C)(C=N)OC=O.O; ΔE = 67 kJ/mol, barrier 246 kJ/mol  (loss of water)
8. CC(C)(O)C(N)OC=O; ΔE = -3 kJ/mol, barrier 250 kJ/mol
9. CC(C)OC=O.NC=O; ΔE = 6 kJ/mol, barrier 320 kJ/mol
10. CC(C)OC=O.N=CO; ΔE = 51 kJ/mol, barrier 424 kJ/mol
# CC1=CC=CC1.S=C1SC1Cl
1. C[C@@]12C=C[C@@H](C1)S[C@@]21S[C@@H]1Cl; ΔE = -129 kJ/mol, barrier 33 kJ/mol  ([4+2] cycloaddition)
2. C[C@@]12C=C[C@@H](C1)[C@]1(S[C@H]1Cl)S2; ΔE = -138 kJ/mol, barrier 35 kJ/mol  ([4+2] cycloaddition)
3. C[C@@]12C=C[C@@H](C1)S[C@]21S[C@H]1Cl; ΔE = -131 kJ/mol, barrier 36 kJ/mol  ([4+2] cycloaddition)
4. CC1=C[C@@H]([C@]2(S)S[C@@H]2Cl)C=C1; ΔE = -104 kJ/mol, barrier 99 kJ/mol  (addition)
5. CC1=CC=C[C@@H]1S[C@H]1S[C@@H]1Cl; ΔE = -97 kJ/mol, barrier 101 kJ/mol  (addition)
6. CC1=C[C@@H](S[C@H]2S[C@H]2Cl)C=C1; ΔE = -90 kJ/mol, barrier 108 kJ/mol  (addition)
7. C[C@@]12C=C[C@@H](C1)S[C@@H](Cl)C2=S; ΔE = -148 kJ/mol, barrier 108 kJ/mol
8. C[C@@]1([C@@]2(Cl)SC2=S)C=CCC1; ΔE = -102 kJ/mol, barrier 169 kJ/mol  (addition)
# C=NC#CCCCC
1. C=C=CN=C.C=CC; ΔE = 95 kJ/mol, barrier 239 kJ/mol  (loss of propene)
2. C=N[C][C@@H]1C[C@H]1CC; ΔE = 60 kJ/mol, barrier 305 kJ/mol
3. CCCC=C=C=NC; ΔE = 9 kJ/mol, barrier 306 kJ/mol  ([1,5] hydrogen shift)
4. CC1CCC=C=NC1; ΔE = -58 kJ/mol, barrier 410 kJ/mol
# C=C=CC(C)/C=C(/C=C)OC
1. C#CCC(C=C)(/C=C/C)OC; ΔE = 24 kJ/mol, barrier 179 kJ/mol  ([3,3] sigmatropic shift)